Computed reactions and their energies (gas phase, electronic energies; relative to separate molecules; products apart, ions in contact; closed-shell steps only; machine-learned potential, ±0.6 kcal/mol)

{
  "reactant": "C=C(C)CS(=O)[O-]",
  "reactions_kcal_mol": [
    {
      "product": "C=C(C)COS[O-]",
      "reaction_energy": 30.5,
      "type": "[2,3] sigmatropic shift"
    },
    {
      "product": "C=C(C)/C=S(/[O-])O",
      "reaction_energy": 29.2,
      "type": "[1,3] hydrogen shift"
    },
    {
      "product": "C=C(C)/C=S(\\[O-])O",
      "reaction_energy": 29.2,
      "type": "[1,3] hydrogen shift"
    },
    {
      "product": "C=C(C)[O-].C=S=O",
      "reaction_energy": 35.5
    }
  ]
}

---

{
  "reactant": "CN1C(=O)CC=C1C1C=N1",
  "reactions_kcal_mol": [
    {
      "product": "C[N+]1=C(C2C=N2)CC=C1[O-]",
      "reaction_energy": 27.3,
      "type": "[1,2] hydrogen shift"
    },
    {
      "product": "CN1C(=O)C=C/C1=C\\C=N",
      "reaction_energy": -35.1
    }
  ]
}

---

{
  "reactant": "FC(F)CC(=S)C(F)F",
  "reactions_kcal_mol": [
    {
      "product": "FC(F)=C(S)CC(F)F",
      "reaction_energy": 4.3
    },
    {
      "product": "FC(F)/C=C(/S)C(F)F",
      "reaction_energy": 4.4
    },
    {
      "product": "FC(F)/C=C(\\S)C(F)F",
      "reaction_energy": 1.4,
      "type": "[1,3] hydrogen shift"
    },
    {
      "product": "F.F/C=C/C(=S)C(F)F",
      "reaction_energy": 16.5,
      "type": "loss of hydrogen fluoride"
    },
    {
      "product": "F.F/C=C\\C(=S)C(F)F",
      "reaction_energy": 19.4,
      "type": "loss of hydrogen fluoride"
    },
    {
      "product": "C=CF.FC(=S)C(F)F",
      "reaction_energy": 31.7
    }
  ]
}

---

{
  "reactant": "O=C1CNCSC1=O",
  "reactions_kcal_mol": [
    {
      "product": "C=[NH+]CC(=O)C([O-])=S",
      "reaction_energy": 30.5,
      "type": "ring opening"
    },
    {
      "product": "O=C1CNCOC1=S",
      "reaction_energy": 9.3,
      "type": "[1,3] shift of a group"
    },
    {
      "product": "O=C1CNCS1.[C-]#[O+]",
      "reaction_energy": -2.9,
      "type": "loss of carbon monoxide"
    },
    {
      "product": "C=NCSC(O)=C=O",
      "reaction_energy": 37.4
    },
    {
      "product": "O=C1SCN2CC12O",
      "reaction_energy": 10.3
    },
    {
      "product": "O=C1SCNC=C1O",
      "reaction_energy": -5.5,
      "type": "[1,3] hydrogen shift"
    },
    {
      "product": "C=NCSC=O.[C-]#[O+]",
      "reaction_energy": 14.8,
      "type": "loss of carbon monoxide"
    },
    {
      "product": "C=NCSC(=O)C=O",
      "reaction_energy": 18.2
    }
  ]
}

---

{
  "reactant": "CSN(O)C=O.N=C=C1ONS1",
  "reactions_kcal_mol": [
    {
      "product": "CSN(O)[C@H](O)[C@]1(C#N)ONS1",
      "reaction_energy": -33.2,
      "type": "addition"
    }
  ]
}

---

{
  "reactant": "C[C@]([O-])(F)[C@H]1CO1",
  "reactions_kcal_mol": [
    {
      "product": "CC(=O)C(F)C[O-]",
      "reaction_energy": -4.7
    }
  ]
}